Isomers, calculated energies in eV (gas phase, electronic energies; best shapes found; machine-learned potential)

N#CCCCC#N < N#CCCC=C=N < C=C=NC(=N)C=C < N=C=CCC=C=N < N=C1N=C2CCC12
0.00, 1.15 ± 0.02, 1.91 ± 0.02, 2.36 ± 0.02, 3.07 ± 0.02

---

O=C1PCOC1(O)F < OC1=PCOC1(O)F < O=C(O)C1(F)OCP1 < O[C@@]12OP1CO[C@@H]2F < O[C@]12O[C@@]1(F)OCP2 < O=C(F)OC[PH]#CO
0.00, 0.13 ± 0.02, 0.44 ± 0.02, 0.47 ± 0.02, 1.07 ± 0.02, 2.09 ± 0.02

---

C[C@H]1CCCSB[C@H]1Br < CC1CCC[S+]2[BH2-]C12Br < C=CCC(C)C1(Br)[BH2-][SH+]1
0.00, 0.97 ± 0.03, 1.95 ± 0.03

---

O=C(O)N(CO)c1cccs1 < O=C(O)N1CO[C@H]2C=CS[C@@H]21 < OC1(O)OCN1c1cccs1
0.00, 1.24 ± 0.03, 1.39 ± 0.03

---

C[C@H]1CCO[Si@@H](N)C1 < NCC1CCO[SiH2]C1 < CCC(C=O)C[SiH2]N < N[SiH2]CC1CCOC1 < N[Si@@H]1C[C@H](CCO)C1 < C=C(CCO)C[SiH2]N < C=CC(CO)C[SiH2]N
0.00, 1.50 ± 0.02, 1.92 ± 0.02, 1.98 ± 0.02, 2.07 ± 0.02, 2.36 ± 0.02, 2.44 ± 0.02

---

CC(=O)N1CC(C)(O)OC1=O < CC(=O)CN(C(C)=O)C(=O)O < CC(=O)N1CC(=O)CC1(O)O < CC(=O)N(/C=C(/C)O)C(=O)O < C=C1CN(C(C)=O)C(O)(O)O1
0.00, 0.11 ± 0.03, 0.60 ± 0.03, 0.66 ± 0.03, 1.18 ± 0.03

---

CC(/C=N/O)N(C)C < C/C(=C\NO)N(C)C < CC(/C=[NH+]/[O-])N(C)C < CC(CN=O)N(C)C
0.00, 0.45 ± 0.02, 0.47 ± 0.02, 0.71 ± 0.02

---

CN(C)N1CCCOC1=O < C=CCN(C(=O)O)N(C)C < C=CCO/C(O)=N/N(C)C
0.00, 0.27 ± 0.03, 1.02 ± 0.03

---

OCC1CCCP1 < OCCC1CCP1 < OC/C=C/CCP
0.00, 0.74 ± 0.02, 0.98 ± 0.02

---

C=CC(C=[OH+])CO < [CH2+]/C=C/C(O)CO < C[CH+]C(C=O)CO
0.00, 0.57 ± 0.01, 0.59 ± 0.01